Computed activation energies (electronic energies, gas phase; relative to separate molecules; ±0.6 kcal/mol)

C=CC(=O)CBr.C=CO

| product | barrier (kcal/mol) | kind |
|---|---|---|
| C=CC(O)(CBr)CC=O | 15.4 | addition |
| O=CCCCC(=O)CBr | 19.1 | addition |
| CC(CC=O)C(=O)CBr | 27.5 | addition |
| OC1CC=C(CBr)OC1 | 30.5 | [4+2] cycloaddition |
| C=C/C(=C\Br)OC(C)O | 35.2 | addition |
| C=C(O)C/C=C(\O)CBr | 39.7 | addition |
| C=COCCC(=O)CBr | 46.5 | addition |

* * *

C=CO.CC(=O)/C=C/CC(=O)O

| product | barrier (kcal/mol) | kind |
|---|---|---|
| CC(=O)/C=C/CC(=O)OC(C)O | 27.3 | addition |
| CC1=C[C@@H](CC(=O)O)[C@@H](O)CO1 | 30.6 | [4+2] cycloaddition |
| CC(=C=CCC(=O)O)OC(C)O | 53.4 | addition |